Retro-[2+2] cycloaddition, calculated (gas phase, no zero-point energy; closed-shell steps only)

(barrier; kcal/mol)
C[C@H](CN)[Si@H]1COC1=O>>C=O.CC(CN)[SiH]=C=O  49.4 ± 0.7
C[C@]1([SiH3])C[C@H](CN)O1>>C=CCN.CC(=O)[SiH3]  63.7 ± 0.6
C=C1C(C)=NC1(CC)CF>>C=C=C(CC)CF.CC#N  87.7 ± 0.8
NOC1(Cl)CCO1>>C=C(Cl)ON.C=O  58.6 ± 0.6
CCC1=C(C(C)=N)CC1>>C=C.CCC#CC(C)=N  88.8 ± 2.1
FC[C@H]1CC[O+]1[BH2-][C@H]1CC1=S>>C=CCF.C=[O+][BH2-]C1CC1=S  56.3 ± 0.8